Loss of ketene: 6 computed examples (gas phase, no zero-point energy; products apart; closed-shell steps only; machine-learned potential, ±0.6 kcal/mol)

(reaction energy, barrier; kcal/mol)
- C=C(O)N1CC(N)=NC1=N → C=C=O.N=C1N=C(N)CN1: 23, 54
- C#COC(N)(F)C=O → C=C=O.NC(F)=C=O: 2, 50
- C=C(O)C(=O)Br → C=C=O.O[C]Br: 70, 65
- C#COC(N)(F)C=O → C=C=O.N=C(F)C=O: -18, 20
- C#CC(CC)C(=C)O → C=C=CCC.C=C=O: 15, 48
- C/C=N/C(C)C(C)=O → C/C=N\CC.C=C=O: 33, 75